Calculated barriers for different R in [R][SiH2]Cl with vinyl alcohol (gas phase, electronic energies; reactants and products apart; lowest routes found; machine-learned potential, ±0.5 kcal/mol)

R = chloromethyl: C=CO.ClC[SiH2]Cl → C=CO[SiH](Cl)CCl.[H][H]

| R | barrier (kcal/mol) | reaction energy (kcal/mol) |
|---|---|---|
| dimethylamino | 33.8 | -20.8 |
| chloromethyl | 34.4 | -19.2 |
| hydroxy | 34.6 | -23.0 |
| acetyl | 36.0 | -18.8 |
| carboxy | 36.2 | -19.5 |
| bromo | 36.9 | -20.4 |
| ethyl | 38.1 | -20.8 |
| H | 38.9 | -19.4 |
| silyl | 42.3 | -18.6 |